Computed reactions and their energies (gas phase, electronic energies; products apart; closed-shell steps only; ±3 kJ/mol)

# CCCC(Cl)(C#CBr)CC
  CC/C=C(\C#CBr)CC.Cl   energy change 58 kJ/mol  (loss of hydrogen chloride)
  C/C=C(/C#CBr)CCC.Cl   energy change 62 kJ/mol  (loss of hydrogen chloride)
  C=CC.CCC(Cl)=C=CBr   energy change 82 kJ/mol  (loss of propene)
  C=C.CCCC(Cl)=C=CBr   energy change 92 kJ/mol  (loss of ethylene)
  CCC[C@]1(Cl)CC[C@@H]2[Br+][C-]21   energy change 117 kJ/mol


# Cc1c(N)ooc1=O
  CC(=C=N)C(=O)OO   energy change 112 kJ/mol
  CC1C(=N)OOC1=O   energy change 22 kJ/mol